Computed reactions, easiest found (gas phase, no zero-point energy; reactants and products apart; closed-shell steps only; from a machine-learned potential)

Start: CC(=O)[C@H]1C[C@@H]1[N+](=O)[O-]

| product | reaction energy (eV) | barrier (eV) |
|---|---|---|
| CC(=O)C1CC=[N+]([O-])O1 | 0.04 ± 0.03 | 2.62 ± 0.09 |
| CC(=O)/C=C/CON=O | -0.05 ± 0.03 | 2.72 ± 0.03 |
| CC(=O)C1C=[N+]([O-])OC1 | 0.15 ± 0.03 | 2.88 ± 0.03 |
| CC(=O)C1C/C1=[N+](\[O-])O | 1.38 ± 0.03 | 2.98 ± 0.03 |
| CC(=O)C1C/C1=[N+](/[O-])O | 1.36 ± 0.03 | 2.98 ± 0.03 |
| C=C([O-])[C@H]1C[C@@H]1[N+](=O)O | 2.47 ± 0.09 | 3.10 ± 0.09 |
| CC(=O)[C@H]1C[C@@H]1ON=O | 0.16 ± 0.03 | 3.11 ± 0.03 |

Start: C#C[C@H]1C[C@H]1B(O)O

| product | reaction energy (eV) | barrier (eV) |
|---|---|---|
| C#C/C=C\CB(O)O | -0.32 ± 0.02 | 2.44 ± 0.09 |
| C=C1OB(O)[C@@H]2C[C@H]12 | -0.88 ± 0.02 | 2.54 ± 0.02 |
| C#C/C=C/CB(O)O | -0.14 ± 0.02 | 2.74 ± 0.09 |
| C=C=C/C=C\B(O)O | -0.22 ± 0.02 | 4.52 ± 0.10 |

Start: O[C@H]1C[C@H]1S

| product | reaction energy (eV) | barrier (eV) |
|---|---|---|
| C=CC=O.S | 0.04 ± 0.02 | 2.14 ± 0.02 |
| CC(O)C=S | -0.54 ± 0.02 | 2.60 ± 0.09 |
| C/C(O)=C/S | -0.83 ± 0.02 | 2.80 ± 0.09 |
| OC1C=C1.S | 1.83 ± 0.02 | 3.84 ± 0.02 |
| O=C1CC1S.[H][H] | 1.65 ± 0.02 | 4.38 ± 0.02 |

Start: C[C@H](N)[C@@H]1CO1

| product | reaction energy (eV) | barrier (eV) |
|---|---|---|
| CC(N)CC=O | -0.92 ± 0.02 | 2.59 ± 0.09 |
| CC(=O)C(C)N | -1.20 ± 0.02 | 2.65 ± 0.09 |
| C/C(N)=C\CO | -0.64 ± 0.02 | 2.79 ± 0.02 |
| CC([NH3+])[C-]1CO1 | 2.99 ± 0.02 | 3.14 ± 0.02 |
| C=CC1CO1.N | 0.76 ± 0.02 | 3.32 ± 0.02 |

Start: CC1=CC=CC1N(C)C

| product | reaction energy (eV) | barrier (eV) |
|---|---|---|
| CC1C=CC=C1N(C)C | -0.23 ± 0.03 | 1.16 ± 0.03 |
| CC1=C(N(C)C)CC=C1 | -0.13 ± 0.03 | 1.33 ± 0.03 |
| CC1=CC(N(C)C)C=C1 | 0.03 ± 0.03 | 1.95 ± 0.03 |

Start: N#CCC(N)S

| product | reaction energy (eV) | barrier (eV) |
|---|---|---|
| N#CCC([NH3+])[S-] | 0.89 ± 0.02 | 1.49 ± 0.02 |
| N#CCC=N.S | 0.84 ± 0.02 | 2.06 ± 0.02 |
| N#C/C=C/N.S | 0.64 ± 0.02 | 2.30 ± 0.02 |
| C=C=N.N=CS | 1.94 ± 0.02 | 2.55 ± 0.02 |
| N=C1CC(N)S1 | 0.50 ± 0.02 | 2.68 ± 0.02 |
| CC#N.NC=S | 0.25 ± 0.02 | 2.91 ± 0.02 |
| N#CC(N)CS | 0.16 ± 0.02 | 3.26 ± 0.02 |

Start: NC(CS)C(=O)O

| product | reaction energy (eV) | barrier (eV) |
|---|---|---|
| NC1CSC1(O)O | 0.82 ± 0.02 | 2.15 ± 0.02 |
| C=S.NC=C(O)O | 2.18 ± 0.02 | 2.23 ± 0.02 |
| OC1(O)NC1CS | 1.57 ± 0.02 | 2.95 ± 0.02 |
| [H][H].[NH2+]=C(CS)C(=O)[O-] | 1.92 ± 0.02 | 2.98 ± 0.02 |
| C=C(N)C(=O)O.S | 0.63 ± 0.02 | 3.13 ± 0.02 |
| NCCS.O=C=O | -0.16 ± 0.02 | 3.36 ± 0.02 |
| NC(CS)=C(O)O | 0.90 ± 0.02 | 3.51 ± 0.02 |

Start: O=C=CC(O)F.OC1=CC=C=N1

| product | reaction energy (eV) | barrier (eV) |
|---|---|---|
| O=C(C[C@H](O)F)[C@@H]1C=C=NC1=O | -1.45 ± 0.09 | 0.89 ± 0.09 |
| O=C(C[C@H](O)F)[C@H]1C=C=NC1=O | -1.55 ± 0.09 | 1.07 ± 0.09 |